Lowest calculated barriers found (electronic energies, gas phase; reactants and products apart; closed-shell steps only; from a machine-learned potential)

FC(F)=C(Br)OC1=CS1
* FC(F)=C(Br)[O+]=C=C[S-], activation energy 14 ± 1 kcal/mol; reaction energy +12 ± 1 kcal/mol
* FC1(F)[C@@H]2C(=S)O[C@@]21Br, activation energy 22 ± 1 kcal/mol; reaction energy -36 ± 1 kcal/mol
C[C@@H]1O[C@@H]1CC(C)(C)CS
* C/C=[O+]/[CH-]CC(C)(C)CS, activation energy 60 ± 2 kcal/mol; reaction energy +47 ± 1 kcal/mol
* CCC(=O)CC(C)(C)CS, activation energy 63 ± 2 kcal/mol; reaction energy -24 ± 1 kcal/mol
* C=CC(O)CC(C)(C)CS, activation energy 64 ± 1 kcal/mol; reaction energy -5 ± 1 kcal/mol
* CC(O)/C=C/C(C)(C)CS, activation energy 65 ± 1 kcal/mol; reaction energy -8 ± 1 kcal/mol
* CC(=O)CCC(C)(C)CS, activation energy 66 ± 2 kcal/mol; reaction energy -23 ± 1 kcal/mol
O=NC1=NCC=N1
* O=Nc1ncc[nH]1, activation energy 34 ± 2 kcal/mol; reaction energy -23 ± 2 kcal/mol
* ON=C1N=CC=N1, activation energy 74 ± 2 kcal/mol; reaction energy -20 ± 2 kcal/mol
O[SiH2]C#CC(O)CSS
* O[SiH2]/C=C1/C(O)CS1=S, activation energy 43 ± 2 kcal/mol; reaction energy +2 ± 1 kcal/mol
* O[SiH2]/C=C1/OC1CSS, activation energy 75 ± 1 kcal/mol; reaction energy +8 ± 1 kcal/mol
* O[SiH2]C#CC(O)C=S.S, activation energy 75 ± 1 kcal/mol; reaction energy +25 ± 1 kcal/mol
* C#C[SiH2]O.O=CCSS, activation energy 82 ± 1 kcal/mol; reaction energy +18 ± 1 kcal/mol
C=N[C@@](C)(CCO)[C@@H]1C[C@H]1C
* C/N=C(/C)CCO.CC1C=C1, activation energy 73 ± 1 kcal/mol; reaction energy +48 ± 1 kcal/mol
C/N=C(\O)C(F)P(O)O
* C/N=C(\O)C(F)P([O-])[OH2+], activation energy 42 ± 1 kcal/mol; reaction energy +26 ± 1 kcal/mol
* CN(/C(O)=C/F)P(O)O, activation energy 43 ± 1 kcal/mol; reaction energy +5 ± 1 kcal/mol
* CN/C(O)=C(/F)P(O)O, activation energy 63 ± 1 kcal/mol; reaction energy +12 ± 1 kcal/mol
CB1CCCS1
* C=CCSBC, activation energy 60 ± 1 kcal/mol; reaction energy +30 ± 1 kcal/mol
* C[BH-]1CCC=[S+]1, activation energy 66 ± 1 kcal/mol; reaction energy +40 ± 1 kcal/mol
* C=BSCCC, activation energy 76 ± 1 kcal/mol; reaction energy +47 ± 1 kcal/mol
* C=CCB(C)S, activation energy 80 ± 1 kcal/mol; reaction energy +18 ± 1 kcal/mol
CCCC(=O)C(=O)C(C)S
* CCC[C@@]1(O)S[C@@H](C)C1=O, activation energy 32 ± 1 kcal/mol; reaction energy +4 ± 1 kcal/mol
* CCCC(=O)/C(O)=C(/C)S, activation energy 73 ± 1 kcal/mol; reaction energy +3 ± 1 kcal/mol
* CC/C=C(\O)C(=O)C(C)S, activation energy 78 ± 1 kcal/mol; reaction energy +5 ± 1 kcal/mol
* CCCC(=O)[C@@]1(O)S[C@@H]1C, activation energy 83 ± 1 kcal/mol; reaction energy +6 ± 1 kcal/mol
C=C1CCC2C=C1ON2
* C=C1CC[C@@H]2N[C@@H]2C1=O, activation energy 14 ± 2 kcal/mol; reaction energy -72 ± 1 kcal/mol
NCSC1=CN1.O=C1C[C@@H]2S[C@H]12
* NCSC1=N[C@H]1O[C@@H]1C[C@@H]2S[C@@H]21, activation energy 19 ± 1 kcal/mol; reaction energy -42 ± 1 kcal/mol
* NCSC1=N[C@@H]1O[C@H]1C[C@@H]2S[C@H]12, activation energy 19 ± 1 kcal/mol; reaction energy -41 ± 1 kcal/mol
* O=C(CC1CS1)NCSC1=CN1, activation energy 35 ± 1 kcal/mol; reaction energy -43 ± 1 kcal/mol
C/C=C(/CC)C1=C(C)N1O
* CCC(=C=C(C)N=O)CC, activation energy 37 ± 1 kcal/mol; reaction energy -17 ± 1 kcal/mol
C=C1[C@@H](Br)C[C@@]1(C)CC
* CCC1(C)CC=C1CBr, activation energy 48 ± 2 kcal/mol; reaction energy +3 ± 1 kcal/mol
* C=C.CC1=C(C)C(Br)C1, activation energy 59 ± 1 kcal/mol; reaction energy +23 ± 1 kcal/mol
* C=CC(Br)C/C(C)=C\C, activation energy 73 ± 2 kcal/mol; reaction energy -2 ± 1 kcal/mol
* C=C(CC)C(=C)C(C)Br, activation energy 95 ± 1 kcal/mol; reaction energy -5 ± 1 kcal/mol
* C#CC(C)(CC)CCBr, activation energy 109 ± 1 kcal/mol; reaction energy +11 ± 1 kcal/mol